Calculated relative energies of isomers, kcal/mol (gas phase, no zero-point energy; best shapes found; ±0.6 kcal/mol)

BrCc1ccco1 < C=C1C=CC(Br)O1 < C=C1OC=CC1Br < Br/C=C1/C=CCO1 < O=CC=C=CCBr < O/C=C\C=C=CBr
0.0, 10.9, 15.5, 15.7, 29.9, 37.4

C=N[C@@H]1C=C(C)C[C@H]1Cl < C=N/C=C(\Cl)CC(=C)C < C=C(C)CC1(Cl)C=NC1 < C=N[C@@H]1C[C@@]2(C)C[C@@]12Cl
0.0, 17.3, 22.9, 29.8

CC1=C(O)C(=N)OC1 < C/C(C=O)=C(\O)C=N < CC1=C(O)C(=N)CO1 < C/C(CO)=C(/O)C#N < CO/C(C)=C(\O)C#N < CO/C(C)=C(/O)C#N < CC1(C(=O)C=N)CO1 < C=C(CO)C(O)=C=N < CC1(C(O)=C=N)CO1
0.0, 10.3, 11.4, 13.4, 21.7, 25.5, 36.0, 46.4, 54.5

C/C=N/C(C)=C/PC < CP[C@@H]1C(C)=N[C@H]1C < C/C(C=P)=N/C(C)C < C/C=N/C(C)/C=P\C
0.0, 3.4, 4.7, 4.9